Partners for COC(=O)C1=CC(=O)NC1=O: lowest calculated barriers found (electronic energies, gas phase; relative to separate molecules; ±0.9 kcal/mol)

| partner | products | barrier (kcal/mol) | reaction energy (kcal/mol) |
|---|---|---|---|
| 1-methoxybutadiene | COC(=O)[C@]12CC=C[C@H](OC)[C@H]1C(=O)NC2=O | 11.6 | -44.4 |
| phosphaethene | COC1=C2C(=O)NC(=O)C2CPO1 | 12.6 | -35.2 |
| hydroxyborane | CO/C(OBO)=C1/CC(=O)NC1=O | 14.5 | -41.7 |
| hydrogen chloride | CO/C(O)=C1\C(=O)NC(=O)C1Cl | 14.9 | 1.0 |
| pyridine | COC(=O)[C@]12C(=O)NC(=O)[C@H]1[C@H]1C=C[C@@H]2C=N1 | 20.3 | -12.8 |
| formic acid | COC(=O)C1=CC(=O)N=C1OC(O)O | 24.4 | 16.7 |
| silane | CO/C(O[SiH3])=C1/CC(=O)NC1=O | 29.3 | -35.2 |
| methanethiol | COC(=O)C1=CC(=O)NC1(O)SC | 30.9 | -5.2 |
| hydrogen fluoride | COC(=O)C1=CC(=O)NC1(O)F | 32.7 | -3.3 |
| ammonia | COC(=O)/C(=C/C(N)=O)C(N)=O | 40.0 | -12.1 |